[R]CC#N with diazomethane ([3+2] cycloaddition): calculated barriers against R (gas phase, no zero-point energy; relative to separate molecules; lowest routes found; ±0.7 kcal/mol)

R = methylthio: C=[N+]=[N-].CSCC#N → CSCC1=NCN=N1

| R | barrier (kcal/mol) | reaction energy (kcal/mol) |
|---|---|---|
| trifluoromethoxy | 18 | -28 |
| methylsulfonyl | 19 | -28 |
| methylthio | 22 | -26 |
| cyclobutyl | 23 | -25 |
| H | 23 | -25 |